Calculated reactions, lowest barriers found (electronic energies, gas phase; products apart, ions in contact; machine-learned potential)

Start: COC(C)=C=C=N

| product | barrier (eV) | reaction energy (eV) |
|---|---|---|
| CC#CC#N.CO | 2.25 ± 0.02 | 0.03 ± 0.02 |
| C=O.CC#CC=N | 2.28 ± 0.02 | 0.61 ± 0.02 |
| CC(=O)C(C)=C=N | 2.45 ± 0.02 | -1.45 ± 0.02 |
| CO/C(C)=C\C#N | 3.05 ± 0.02 | -1.49 ± 0.02 |

Start: C=NN(C#N)OCCN

| product | barrier (eV) | reaction energy (eV) |
|---|---|---|
| C/N=N/C#N.NCC=O | 1.37 ± 0.03 | -0.89 ± 0.03 |
| C=NN=C=N.NCC=O | 1.51 ± 0.03 | -0.96 ± 0.03 |
| C#N.N=C=NOCCN | 1.69 ± 0.03 | -0.22 ± 0.03 |
| N#CN1NCNCCO1 | 1.85 ± 0.03 | -0.24 ± 0.03 |
| C=NN=C=[N-].C=O.C=[NH2+] | 2.03 ± 0.09 | 1.95 ± 0.09 |

Start: NC1=CN=CC[SiH2]1

| product | barrier (eV) | reaction energy (eV) |
|---|---|---|
| NC1C=NC=C[SiH2]1 | 1.74 ± 0.02 | 0.34 ± 0.02 |
| NC1=[SiH]CCN=C1 | 1.84 ± 0.02 | 0.94 ± 0.02 |
| N[C@@H]1C=N[C@@H]2C[Si@H]12 | 2.57 ± 0.02 | 1.37 ± 0.02 |
| N[C@@H]1C=N[C@H]2C[Si@@H]12 | 2.66 ± 0.02 | 1.35 ± 0.02 |
| C1=C2[NH2+]C(C[SiH2]2)[N-]1 | 2.83 ± 0.09 | 1.92 ± 0.02 |
| N=C1CN=CC[SiH2]1 | 2.95 ± 0.02 | 0.19 ± 0.02 |